Isomers, calculated energies in kcal/mol (electronic energies, gas phase; best shapes found; ±0.6 kcal/mol)

isomer,energy
C[C@H]1C[C@H](C#N)C[C@]1(C)Br,0.0
C[C@@]1(C#N)CCC[C@]1(C)Br,1.2
C=C1C(=N)[C@@H](C)C[C@]1(C)Br,13.0
C[C@]1(Br)C[C@@H]2C[C@@]1(C)C2=N,27.2
C=C(C)C(C)(Br)CC=C=N,42.1

isomer,energy
CSCOC(=O)C(C)(N)F,0.0
CSCO[C@]1(O)N[C@]1(C)F,36.9
CSCO[C@]1(O)N[C@@]1(C)F,38.8

isomer,energy
CC1=C[Si](C)(C)CO1,0.0
C=C1C[Si](C)(C)CO1,8.8
C=C=C[Si](C)(C)CO,29.2
C=CC1OC[Si]1(C)C,31.8

isomer,energy
C=CC#CCC[SiH]=S,0.0
C=C=C=C(CC)[SiH]=S,4.1
C=C=C=CCC[SiH]=S,6.4
C=C=C=C1CC[SiH]1S,8.6
C=CC#CCC[Si-]=[SH+],16.4